Isomers, calculated energies in kcal/mol (gas phase, electronic energies; best shapes found; machine-learned potential, ±0.4 kcal/mol)

N#C/C(F)=C\CCl  0.0
C=CC(F)(Cl)C#N  5.0
N=C1C=CC1(F)Cl  17.9
FC1(Cl)[C]NC=C1  37.6

---

C=CC(=N)O  0.0
OC1=NCC1  12.6
NCC=C=O  12.9
OC1=CCN1  29.1
OC1=[NH+][CH-]C1  63.9

---

C/C=C(/C)C#COC  0.0
C=CC(C)C#COC  7.3
CC1=C([C@H]2CO2)[C@H]1C  14.0
CO[C]C1=C(C)C1C  49.4

---

CC1(N)C(=N)CCN1N  0.0
CC1(N)NNCCC1=N  0.5
C/C(N)=C(/N)CCN=N  12.9